Calculated relative energies of isomers, kcal/mol (electronic energies, gas phase; best shapes found; ±0.7 kcal/mol)

| isomer | energy |
|---|---|
| CCP[C@H]1CO[C@H](N)CS1 | 0 |
| C=C(PCC)SCC(N)O | 10 |
| CCP/C=C/OC(N)CS | 14 |
| CCPC(CO)S/C=C/N | 14 |
| CCPC(CO)SCC=N | 15 |